Easiest reactions found, calculated (gas phase, electronic energies; relative to separate molecules)

Reactant: C#CCCCC.O/C(S)=C(\F)Cl
Product: C=C(CCCC)C(F)(Cl)C(O)=S
Reaction energy: -53.2 ± 0.8 kcal/mol
Barrier: 20.2 ± 0.8 kcal/mol

Reactant: C#CCCCC.O/C(S)=C(\F)Cl
Product: CCCC=C=C[C@@](O)(S)[C@@H](F)Cl
Reaction energy: -30.3 ± 0.8 kcal/mol
Barrier: 39.0 ± 0.8 kcal/mol

Reactant: C#CCCCC.O/C(S)=C(\F)Cl
Product: C=C(CCCC)O/C(S)=C(\F)Cl
Reaction energy: -29.3 ± 0.8 kcal/mol
Barrier: 43.8 ± 0.8 kcal/mol

Reactant: C=C=CC(=C)C.O=[O+][O-]
Product: C=C=CC1(C)COOO1
Reaction energy: -53.3 ± 0.5 kcal/mol
Barrier: 3.5 ± 0.5 kcal/mol

Reactant: C=C=CC(=C)C.O=[O+][O-]
Product: C=C(C)/C=C1\COOO1
Reaction energy: -66.0 ± 0.6 kcal/mol
Barrier: 6.3 ± 0.4 kcal/mol

Reactant: C=C=CC(=C)C.O=[O+][O-]
Product: C=C(C)/C=C1/COOO1
Reaction energy: -66.8 ± 0.6 kcal/mol
Barrier: 11.3 ± 0.5 kcal/mol